Calculated barriers (gas phase, electronic energies; relative to separate molecules; from a machine-learned potential)

reaction, barrier (kcal/mol)
CC(N=S)N(C)F>>C/C=N/S.C=NF,31.4 ± 2.1
CC(N=S)N(C)F>>C/N=C(/C)N=S.F,45.3 ± 2.1
CC(N=S)N(C)F>>C=NC(C)N=S.F,48.4 ± 2.1
CC(N=S)N(C)F>>C/C(=N\S)N(C)F,52.6 ± 2.1
C#CC(C)NS.C/C=C/P(C)C>>C=C[C@H](/C=C/[C@@H](C)NS)P(C)C,38.8 ± 0.8
C#CC(C)NS.C/C=C/P(C)C>>C#C[C@H](C)N(S)[C@H](C)CP(C)C,52.9 ± 0.8
C#CC(C)NS.C/C=C/P(C)C>>C#C[C@H](C)N(S)[C@@H](CC)P(C)C,62.0 ± 0.8
CB1CN1C.S=C1N=CCN1>>CB(N(C)C)N1CC=NC1=S,27.6 ± 0.8
C/N=C(\C)[C@H](S)[C@@](C)(F)S>>C/[NH+]=C(\C)[C@H](S)[C@@](C)(F)[S-],7.1 ± 0.7
C/N=C(\C)[C@H](S)[C@@](C)(F)S>>C/[NH+]=C(\C)[C@H]([S-])[C@@](C)(F)S,13.7 ± 0.7
C/N=C(\C)[C@H](S)[C@@](C)(F)S>>CN[C@@]1(C)S[C@](C)(F)[C@H]1S,23.7 ± 0.7
C/N=C(\C)[C@H](S)[C@@](C)(F)S>>C/N=C(\C)C(S)C(C)=S.F,47.5 ± 0.7
C/N=C(\C)[C@H](S)[C@@](C)(F)S>>CN/C(C)=C(\S)C(C)(F)S,54.7 ± 0.7
C/N=C(\C)[C@H](S)[C@@](C)(F)S>>C/N=C(C)/C(S)=C(/C)S.F,55.9 ± 0.7
C/N=C(\C)[C@H](S)[C@@](C)(F)S>>C=C(F)S.CN/C(C)=C\S,60.4 ± 0.7
C/N=C(\C)[C@H](S)[C@@](C)(F)S>>C=C(S)C(S)/C(C)=N/C.F,61.1 ± 0.7
BC1=C(S)NC1.OC1=C(Cl)SC1>>B[C@]1([C@]2(Cl)SC[C@H]2O)CNC1=S,19.9 ± 0.8
BC1=C(S)NC1.OC1=C(Cl)SC1>>B[C@]1([C@@]2(O)CS[C@@H]2Cl)CNC1=S,21.2 ± 0.9
BC1=C(S)NC1.OC1=C(Cl)SC1>>B[C@]1([C@@]2(O)CS[C@@H]2Cl)CN=C1S,34.1 ± 0.8
BC1=C(S)NC1.OC1=C(Cl)SC1>>B[C@]1([C@@]2(Cl)SC[C@@H]2O)CN=C1S,37.5 ± 0.9
B[C@]1(P(C)N)CO[C@@H]1COC>>BOC(COC)C(=C)P(C)N,39.7 ± 0.8
B[C@]1(P(C)N)CO[C@@H]1COC>>BC(=C)P(C)N.COCC=O,43.1 ± 0.8
B[C@]1(P(C)N)CO[C@@H]1COC>>BC(/C=C/OC)(CO)P(C)N,67.3 ± 0.8
C/C(P)=C\NN.C=C1SC1(C)F>>C[C@@](P)(/C=N/N)C[C@@H]1S[C@]1(C)F,26.8 ± 0.8
C=C=C(O)C(C)CC>>C=CC(=O)C(C)CC,45.6 ± 0.3
C=C=C(O)C(C)CC>>C=C[C@]1(O)C[C@@H]1CC,53.9 ± 0.3
C=C=C(O)C(C)CC>>C=C=C=C(C)CC.O,83.3 ± 0.4
C=C=C(O)C(C)CC>>C=C=C=O.CCCC,92.0 ± 0.4